[R]C=CCS: calculated barriers for 9 substituents R (electronic energies, gas phase; closed-shell steps only; lowest routes found)

R = formyl: O=C/C=C/CS → O=CC/C=C\S

| R | barrier (eV) | reaction energy (eV) |
|---|---|---|
| cyclobutyl | 2.45 ± 0.02 | -0.04 ± 0.02 |
| phenoxy | 2.47 ± 0.09 | -0.01 ± 0.03 |
| trimethylsilyl | 2.48 ± 0.02 | -0.08 ± 0.02 |
| allyl | 2.49 ± 0.02 | -0.01 ± 0.02 |
| silyl | 2.51 ± 0.02 | -0.06 ± 0.02 |
| trifluoromethyl | 2.52 ± 0.02 | -0.11 ± 0.02 |
| methoxymethyl | 2.54 ± 0.02 | -0.07 ± 0.02 |
| formyl | 2.65 ± 0.02 | 0.10 ± 0.02 |
| carbamoyl | 2.67 ± 0.02 | -0.01 ± 0.02 |